Isomers by computed energy, kJ/mol (gas phase, electronic energies; best shapes found; ±3 kJ/mol)

| isomer | energy |
|---|---|
| CP(C)(=O)c1ccc(F)o1 | 0 |
| CP(C)(=O)C=C=CC(=O)F | 37 |
| C/[P+]([O-])=C1/C=CC(C)(F)O1 | 117 |
| CP1(=O)CC12C=CC(F)O2 | 124 |
| C=P(C)(O)c1ccc(F)o1 | 153 |

| isomer | energy |
|---|---|
| C=C(C(=O)[SiH3])/C(C)=N/C(C)C | 0 |
| C/C(=N\C(C)C)C1(C)[SiH2]C1=O | 89 |
| C=C(C([O-])=[SiH2])/C(C)=[NH+]/C(C)C | 164 |

| isomer | energy |
|---|---|
| CSN1COCNC1N | 0 |
| CSNCOCNC=N | 26 |
| C=NC(N)N(CO)SC | 49 |

| isomer | energy |
|---|---|
| C#CCc1ccc(OC(C)=O)o1 | 0 |
| C#C[C@@H]1[C@H]2C=C(OC(C)=O)O[C@@H]12 | 96 |
| CC(=O)OC1=C[C@@H]2C=C=C[C@H]2O1 | 281 |